[R]C=CN(C)C ([1,3] hydrogen shift): calculated barriers against R (electronic energies, gas phase; closed-shell steps only; lowest routes found; from a machine-learned potential, ±0.6 kcal/mol)

R = 2-thienyl: CN(C)/C=C/c1cccs1 → C[NH+](C)/C=[C-]/c1cccs1

barrier, kcal/mol
CN(C)/C=C/N(C)C → CN(C)/[C-]=C/[NH+](C)C: 60.2
CN(C)/C=C/CF → C[NH+](C)/C=[C-]/CF: 66.4
CN(C)/C=C/c1cccs1 → C[NH+](C)/C=[C-]/c1cccs1: 66.4
CN(C)/C=C/[Si](C)(C)C → C[NH+](C)/C=[C-]/[Si](C)(C)C: 68.3
C/C=C/N(C)C → C/[C-]=C/[NH+](C)C: 68.9